O=C=CBr with 9 partners: lowest calculated barriers found (electronic energies, gas phase; relative to separate molecules)

| partner | products | barrier (kcal/mol) | reaction energy (kcal/mol) |
|---|---|---|---|
| diazomethane | Br/C=C1/CN=NO1 | 2.4 ± 0.5 | -16.1 ± 0.6 |
| dimethylborane | CB(C)O/C=C\Br | 6.5 ± 0.5 | -61.2 ± 0.5 |
| acetic acid | CC(=O)O/C(O)=C\Br | 7.1 ± 0.6 | -12.8 ± 0.6 |
| formic acid | O=CO/C(O)=C\Br | 9.7 ± 0.5 | -11.7 ± 0.5 |
| isoprene | C=C[C@]1(C)CC(=O)[C@H]1Br | 12.7 ± 0.7 | -29.4 ± 0.6 |
| phenol | O=C1C=CC=CC1/C(O)=C/Br | 15.8 ± 0.8 | -6.7 ± 0.8 |
| methanethiol | CSC(=O)CBr | 24.6 ± 0.4 | -40.3 ± 0.4 |
| hydrogen sulfide | O=C(S)CBr | 30.1 ± 0.4 | -34.4 ± 0.3 |
| water | OC(O)=CBr | 33.2 ± 0.4 | -18.5 ± 0.3 |